Loss of nitrogen: 6 computed examples (gas phase, no zero-point energy; products apart; from a machine-learned potential, ±0.7 kcal/mol)

(barrier, reaction energy; kcal/mol)
CC(O)(N=N)C(Cl)=C=CF → C/C(O)=C(Cl)\C=C\F.N#N: 10.6, -74.6
CC(O)(N=N)C(Cl)=C=CF → C/C(O)=C(Cl)/C=C/F.N#N: 13.8, -71.1
C=C=NC(O)(N=N)C(N)=O → C=C/N=C(/O)C(N)=O.N#N: 15.9, -65.7
C=C=NC(O)(N=N)C(N)=O → C=C/N=C(\O)C(N)=O.N#N: 10.0, -63.7
C=C=NC(O)(N=N)C(N)=O → C=C=N/C(O)=C(/N)O.N#N: 17.5, -29.6
C=C=NC(O)(N=N)C(N)=O → C=C=N/C(O)=C(\N)O.N#N: 16.8, -30.6